Calculated barriers (electronic energies, gas phase; from a machine-learned potential)

# C[C@H](CN)N[C@@H]1NC1(C)C

| product | barrier (eV) | kind |
|---|---|---|
| CC(CN)/N=C/C(C)(C)N | 1.91 ± 0.03 |  |
| CC(CN)NC(=N)C(C)C | 3.02 ± 0.09 |  |
| CC(CN)/N=C/NC(C)C | 3.73 ± 0.03 |  |